Calculated reaction energies (electronic energies, gas phase; products apart)

Start: CC(C)(C)CC(F)=C=O

| product | reaction energy (kcal/mol) | kind |
|---|---|---|
| CC1(C)CC(F)(C=O)C1 | -12.3 ± 0.6 |  |
| CC(C)(C)/C=C(\F)C=O | -14.0 ± 0.6 | [1,3] hydrogen shift |

Start: COC1=C(N)OCC(C)S1

| product | reaction energy (kcal/mol) | kind |
|---|---|---|
| COC(=S)[C@@]1(N)OC[C@H]1C | 3.5 ± 0.7 | [1,3] shift of a group |
| COC(=C=N)SC(C)CO | 26.8 ± 0.7 |  |

Start: CC(Br)OCC(C)(C)[SiH3]

| product | reaction energy (kcal/mol) | kind |
|---|---|---|
| Br.C=COCC(C)(C)[SiH3] | 23.6 ± 0.6 | loss of hydrogen bromide |
| C=C(C)C.CC(Br)O[SiH3] | -7.0 ± 0.6 |  |

Start: C=C(S)/C(Cl)=C(O)/C=C/O

| product | reaction energy (kcal/mol) | kind |
|---|---|---|
| C/C(S)=C(/Cl)C(=O)/C=C/O | -12.8 ± 0.7 | [1,5] hydrogen shift |
| C=C=C(Cl)C(=O)/C=C/O.S | 25.0 ± 0.7 | loss of hydrogen sulfide |
| OC1=CC(O)CC(S)=C1Cl | -20.0 ± 0.7 | ring closure (ring of 6) |
| C=C1SC1(Cl)/C(O)=C\CO | 17.8 ± 0.7 |  |
| C=C(S)/C(Cl)=C(\O)CC=O | -2.7 ± 0.7 | [1,3] hydrogen shift |
| C/C(S)=C(\Cl)C(O)=C=CO | 16.1 ± 0.7 | [1,5] hydrogen shift |

Start: CCC([SiH3])=C=S

| product | reaction energy (kcal/mol) | kind |
|---|---|---|
| CCC#CS[SiH3] | 3.2 ± 0.4 | [1,3] shift of a group |
| CCC(=[SiH2])C=S | 15.2 ± 0.4 | [1,3] hydrogen shift |
| C=C.[SiH3]C#CS | 38.4 ± 0.4 | loss of ethylene |
| CCC1=C([SiH3])S1 | 22.4 ± 0.4 |  |
| CCC1[SiH2]C1=S | 39.2 ± 0.4 |  |
| C[C@@H]1C(=S)[C@@H]1[SiH3] | 17.7 ± 0.4 |  |
| C/C=C(\[SiH3])C=S | -0.4 ± 0.4 | [1,3] hydrogen shift |
| CCC1=C(S)[SiH2]1 | 12.0 ± 0.4 |  |
| CC1C([SiH3])=C1S | 27.4 ± 0.4 |  |

Start: C/C(CCl)=C(/N)CF

| product | reaction energy (kcal/mol) | kind |
|---|---|---|
| C=C(C)C(=N)CF.Cl | 15.2 ± 0.6 | loss of hydrogen chloride |
| C=C(N)C(=C)CCl.F | 11.7 ± 0.6 | loss of hydrogen fluoride |
| C=C(N)C(C)(F)CCl | -3.8 ± 0.6 | [1,3] shift of a group |

Start: CC1=C(F)C(O)(C=O)C1

| product | reaction energy (kcal/mol) | kind |
|---|---|---|
| C=C(C)/C(F)=C(/O)C=O | -8.8 ± 0.6 | ring opening |
| C=C1C[C@@]2(O)[C@@H](O)[C@@]12F | 26.9 ± 0.6 |  |
| CC1=C[C@@]2(O)[C@@H](O)[C@@]12F | 39.6 ± 0.6 |  |
| C[C@@H]1C[C@@]2(C=O)O[C@@]12F | 13.3 ± 0.7 |  |
| CC1=C[C@@]2(O)CO[C@@]12F | 17.9 ± 0.6 |  |
| CC(C)=C(F)C(=O)C=O | -8.4 ± 0.6 |  |

Start: CCC(C)(CC)N(O)S

| product | reaction energy (kcal/mol) | kind |
|---|---|---|
| CCC(C)(CC)N=S.O | -12.4 ± 2.1 | loss of water |
| CCC(C)(CC)N=O.S | 8.6 ± 0.6 | loss of hydrogen sulfide |